[1,3] hydrogen shift, calculated (gas phase, no zero-point energy; closed-shell steps only)

(reaction energy; kcal/mol)
CC(=O)PCc1ccc(C#N)cc1 | C/C(O)=P\Cc1ccc(C#N)cc1 | 8.6 ± 0.9
CCC/C=C(/N)SC | CCCCC(=N)SC | -7.8 ± 0.6
CPc1ccc(F)cc1 | C/P=C1\C=CC(F)=CC1 | 28.6 ± 0.7
NC1(Br)SCCC1=S | NC1(Br)SCC=C1S | 4.4 ± 0.6
CCC(=S)N=C=S | C/C=C(/S)N=C=S | 4.5 ± 0.5
CC([O-])(C#N)CC#N | [CH2-]C(O)(C#N)CC#N | 32.5 ± 0.6
C=C(C)PCF | CC(C)=PCF | -0.4 ± 0.4
CCC1CNCC(=O)C1 | CCC1CNC=C(O)C1 | 8.0 ± 0.6
C/C([SiH3])=C(/O)C(=O)CN | CC([SiH3])C(=O)C(=O)CN | -5.5 ± 0.6
C/C(N)=C(/C)CC(C)C | C=C([NH3+])[C-](C)CC(C)C | 65.2 ± 0.6
Nc1ccc(CP)cc1 | N=C1C=CC(CP)=CC1 | 26.8 ± 0.6
C=CCC(C)(/C=N/N)CCC | C=CCC(C)(CCC)CN=N | 5.4 ± 0.8
NCPc1ccccc1 | NC/P=C1\C=CC=CC1 | 30.6 ± 0.6
CS(=O)(=O)CPCCO | CS(=O)(O)=CPCCO | 38.9 ± 0.6
CC(C)PCC=O | CC(C)P/C=C/O | 6.0 ± 0.5
CS(=O)CP | [CH2-][S+](O)CP | 28.5 ± 0.3
CCPC[N+](=O)[O-] | CCP/C=[N+](/[O-])O | 14.2 ± 0.5
CPc1cccs1 | C/P=C1/CC=CS1 | 16.7 ± 0.5
Br[C@@H]1O[C@H]2CCN=C12 | BrC1=C2NCCC2O1 | 14.6 ± 0.6
C=CCPNC(C)=O | C=CCP/N=C(\C)O | 12.7 ± 0.6
C/C(F)=C(\Cl)CC(=N)O | C/C(F)=C(\Cl)CC(N)=O | -11.0 ± 0.6
O=C1C=COC1S | Oc1ccoc1S | 0.1 ± 0.5
CC(=O)NCPCN | C/C(O)=N\CPCN | 16.8 ± 0.6
CPNC(C)=O | C=C(O)NPC | 26.4 ± 0.4
CC(=O)PCc1ccc(Cl)cc1 | C/C(O)=P\Cc1ccc(Cl)cc1 | 8.9 ± 0.8